Calculated reactions (gas phase, electronic energies; relative to separate molecules; closed-shell steps only)

C=Cc1cccs1.Oc1ccccc1

| product | barrier (kJ/mol) |
|---|---|
| O=C1C=CC=CC1CCc1cccs1 | 162 ± 4 |
| OC1=CC=C[C@H]2CC=C3SC=C[C@@H]3[C@@H]12 | 165 ± 4 |
| OC1=C[C@H]2[C@@H](C=C1)CC=C1SC=C[C@@H]12 | 173 ± 4 |
| C=CC1=C[C@H]([C@H]2C=CC=CC2=O)CS1 | 175 ± 4 |
| O[C@]12C=CC=C[C@H]1CC=C1SC=C[C@H]12 | 182 ± 4 |
| C=CC1=C[C@H]2[C@@H]3C=C[C@@H](C(O)=C3)[C@H]2S1 | 195 ± 4 |


C=C(N)N(Cl)C(=C)OC

| product | barrier (kJ/mol) |
|---|---|
| COC1=NC(=N)CC1.Cl | 69 ± 9 |
| COC1(Cl)CCC(N)=N1 | 119 ± 9 |
| C=C([NH-])/[N+](Cl)=C(\C)OC | 166 ± 3 |


BrC1=C2OCC1P2

| product | barrier (kJ/mol) |
|---|---|
| Br[C@]12[C]OC[C@H]1P2 | 33 ± 9 |
| P=C1OCC=C1Br | 57 ± 9 |


CC/C=C/C(F)(F)F

| product | barrier (kJ/mol) |
|---|---|
| C/C=C/CC(F)(F)F | 343 ± 2 |
| C/C=C\C=C(F)F.F | 353 ± 2 |
| CC[C@H]1[C@H](F)C1(F)F | 355 ± 2 |
| CCC=C=C(F)F.F | 358 ± 2 |


C=NSC(O)CO

| product | barrier (kJ/mol) |
|---|---|
| C=[NH+][S-].O=CCO | 80 ± 2 |
| CN=S.O/C=C/O | 211 ± 2 |
| C=NS.O=CCO | 225 ± 2 |
| CN=S.O=CCO | 226 ± 2 |
| C=NS/C=C\O.O | 319 ± 2 |


COC/N=C(\C)CC(C)=S

| product | barrier (kJ/mol) |
|---|---|
| C=C1CC(C)(NCOC)S1 | 141 ± 3 |
| COCN/C(C)=C\C(C)=S | 228 ± 3 |
| C=NC(=C)CC(C)=S.CO | 230 ± 3 |
| C=C(C)S.C=C=NCOC | 264 ± 3 |
| C=C1CC(C)SN1COC | 279 ± 9 |
| C/N=C(/C)CC(C)=S.C=O | 307 ± 3 |